Calculated relative energies of isomers, kcal/mol (gas phase, no zero-point energy; best shapes found; from a machine-learned potential)

| isomer | energy |
|---|---|
| CC1=CCC(C=S)=C1 | 0.0 |
| CC1=CC=CC1C=S | 9.1 ± 0.6 |
| CC1=CC(C=S)C=C1 | 9.1 ± 0.6 |
| CC1=CC[C@H]2C(=S)[C@@H]12 | 25.6 ± 0.6 |
| CC1=C[C@H]2[C@H]3S[C@@H]1[C@@H]23 | 26.4 ± 0.6 |
| CC1=C[C@H]2S[C@H]3[C@@H]1[C@H]32 | 26.6 ± 0.6 |

---

| isomer | energy |
|---|---|
| COC(C)([O-])C[Si](C)(C)C | 0.0 |
| [CH2-][Si](C)(C)CC(C)(O)OC | 19.7 ± 0.7 |
| COC(C)(O)[CH-][Si](C)(C)C | 22.1 ± 0.7 |
| [CH2-]C(O)(C[Si](C)(C)C)OC | 39.3 ± 0.7 |

---

| isomer | energy |
|---|---|
| CC1C/C(=C\C=S)CN1 | 0.0 |
| C=CC/C(=C\C=S)CN | 14.9 ± 0.6 |
| C=CS/C=C\C(=C)CN | 20.7 ± 0.6 |

---

| isomer | energy |
|---|---|
| CNc1nnccc1[SiH3] | 0.0 |
| C/N=C1\N=NCC=C1[SiH3] | 28.9 ± 0.6 |
| C=NC1=C([SiH3])CCN=N1 | 32.6 ± 0.6 |
| C/N=C1\[NH+]=NCC=C1[SiH2-] | 64.4 ± 2.1 |